Computed reactant, transition state and product (electronic energies, gas phase; from a machine-learned potential, ±3 kJ/mol)

CC1CN1C1(CN)CC1 → C=C[C@H](CN)N1C[C@H]1C

Reactant (Å):
C 0.228 -1.160 -2.493
C 0.402 -1.098 -1.004
C -0.445 -1.895 -0.089
N -0.671 -0.461 -0.238
C -0.274 0.416 0.843
C -0.356 1.856 0.413
N 0.556 2.111 -0.702
C 0.772 0.041 1.853
C -0.690 0.090 2.238
H -0.819 -1.325 -2.739
H 0.820 -1.971 -2.919
H 0.550 -0.230 -2.964
H 1.404 -0.889 -0.648
H -0.002 -2.255 0.830
H -1.232 -2.518 -0.494
H -1.402 2.078 0.176
H -0.060 2.490 1.250
H 0.535 3.093 -0.944
H 0.220 1.613 -1.517
H 1.423 0.829 2.201
H 1.240 -0.930 1.792
H -1.191 -0.855 2.394
H -1.029 0.896 2.872

Transition state (Å), 271 kJ/mol above it:
C 0.710 -1.473 -2.508
C 0.939 -1.064 -1.085
C 0.576 -1.954 0.049
N -0.247 -0.793 -0.267
C -0.256 0.291 0.606
C -0.563 1.635 0.062
N -0.151 1.788 -1.328
C -0.421 0.092 2.043
C -1.013 1.025 2.949
H -0.189 -2.083 -2.584
H 1.555 -2.049 -2.881
H 0.593 -0.595 -3.144
H 1.767 -0.391 -0.903
H 1.184 -1.899 0.943
H 0.116 -2.912 -0.150
H -1.644 1.808 0.229
H -0.055 2.383 0.678
H -0.385 2.718 -1.649
H -0.677 1.144 -1.904
H 0.725 0.335 1.960
H -0.439 -0.952 2.342
H -1.213 2.043 2.649
H -0.934 0.824 4.007

Product (Å), at -21 kJ/mol:
C 0.477 -1.503 -2.453
C 0.872 -1.086 -1.067
C 0.575 -1.935 0.107
N -0.210 -0.722 -0.148
C 0.086 0.382 0.771
C -0.410 1.681 0.163
N 0.229 1.917 -1.130
C -0.537 0.075 2.103
C -1.238 0.916 2.862
H -0.455 -2.063 -2.422
H 1.249 -2.132 -2.897
H 0.336 -0.638 -3.101
H 1.762 -0.471 -0.993
H 1.272 -1.908 0.936
H 0.043 -2.866 -0.026
H -1.503 1.636 0.110
H -0.139 2.503 0.827
H -0.031 2.831 -1.477
H -0.125 1.247 -1.800
H 1.177 0.464 0.909
H -0.380 -0.938 2.458
H -1.438 1.936 2.566
H -1.634 0.597 3.815

Bond lengths, start to saddle to product (Å; atoms in order): C5–C9 1.49, 2.57, 2.53; C8–H20 1.08, 1.17, 2.13; C5–H20 2.21, 1.67, 1.10